Computed reactions, easiest found (electronic energies, gas phase; reactants and products apart)

reaction, barrier, reaction energy (kcal/mol)
CCN1[C@H](C(=O)S)[C@]1(C)N>>CCN(/C=C(/[O-])S)C(C)=[NH2+]  24.6 ± 0.7  4.3 ± 0.7
CCN1[C@H](C(=O)S)[C@]1(C)N>>CCN1[C@H](C(O)=S)[C@]1(C)N  32.7 ± 0.7  4.0 ± 0.7
CCN1[C@H](C(=O)S)[C@]1(C)N>>CCNC(C(C)=N)C(=O)S  59.1 ± 0.7  -13.1 ± 0.7
CCN1[C@H](C(=O)S)[C@]1(C)N>>CCN1[C@@H]2[C@](O)(S)N[C@@]21C  61.4 ± 0.7  28.8 ± 0.7
CCN1[C@H](C(=O)S)[C@]1(C)N>>CCN1C(=C=O)C1(C)N.S  68.9 ± 0.7  48.3 ± 0.7
CCN1[C@H](C(=O)S)[C@]1(C)N>>C/C=N/C(C)(N)/C=C(/O)S  69.6 ± 0.7  4.7 ± 0.7
CCN1[C@H](C(=O)S)[C@]1(C)N>>CCN1/C(=C(/O)S)C1(C)N  72.4 ± 0.7  29.9 ± 0.7
CC(C)=C[C@]1(O)O[C@H]1[SiH3]>>CC(C)=CC(=O)C(O)[SiH3]  30.9 ± 0.7  -23.9 ± 0.6
CC(C)=C[C@]1(O)O[C@H]1[SiH3]>>CC(C)=C/C(O)=C/O[SiH3]  44.6 ± 0.7  -36.9 ± 0.6
CC[C@H](Br)C[C@@H](CC)OC>>Br.CC/C=C\C(CC)OC  53.4 ± 0.7  22.4 ± 0.7
CC[C@H](Br)C[C@@H](CC)OC>>C=C.CCC(Br)CCOC  90.2 ± 2.1  26.7 ± 0.7
CC(C)NCl.CN(C=O)CP>>CC(C)N[PH2](Cl)CN(C)C=O  23.7 ± 0.8  -37.3 ± 0.8